[1,3] hydrogen shift: 25 computed examples (electronic energies, gas phase; closed-shell steps only; from a machine-learned potential)

(barrier, reaction energy; eV)
C[C@H]1S[C@H]([SiH3])N=C1S | C[C@H]1S[C@H]([SiH3])NC1=S | 1.35 ± 0.02 | -0.26 ± 0.02
C=C(C)N=C=CO | C=C(C)/N=C/C=O | 2.10 ± 0.02 | -1.03 ± 0.02
NC(=O)N1CCCO1 | N=C(O)N1CCCO1 | 2.15 ± 0.02 | 0.74 ± 0.02
CCC/N=C(/N)SCSC | CCCNC(=N)SCSC | 2.20 ± 0.03 | 0.04 ± 0.03
C=CSC(=S)CCl | C=CS/C(S)=C\Cl | 2.36 ± 0.02 | 0.38 ± 0.02
O=C1CC(=S)CS1 | O=C1C=C(S)CS1 | 2.42 ± 0.02 | -0.21 ± 0.02
C=NC1(C)C=C(O)C[SiH2]1 | C=[NH+]C1(C)C=C(O)C[SiH-]1 | 2.44 ± 0.03 | 1.73 ± 0.03
C=C(O)CC#CNC | CNC#CCC(C)=O | 2.54 ± 0.02 | -0.48 ± 0.02
CCC(=O)C(=S)CF | CCC(=O)/C(S)=C\F | 2.58 ± 0.02 | -0.07 ± 0.02
C#C[C@](C)(NC)[C@@H](C)C(=O)[SiH3] | C#C[C@](C)(NC)[C@@H](C)C(O)=[SiH2] | 2.63 ± 0.03 | 1.24 ± 0.03
C=C1SC(=O)C(S)=CC1Cl | C=C1SC(=O)C(=S)CC1Cl | 2.64 ± 0.03 | 0.24 ± 0.03
C=C1[C@H](N)[C@@]1(C)N | C=C1[C-](N)C1(C)[NH3+] | 2.67 ± 0.02 | 2.35 ± 0.02
CCN/C=C(/C)C(C)=O | CC/N=C/C(C)C(C)=O | 2.80 ± 0.03 | 0.29 ± 0.03
CNC(Cl)C(C)=S | CN/C(Cl)=C(/C)S | 2.86 ± 0.02 | 0.17 ± 0.02
C[C@H]1C=C(P)S[C@H]1CF | C[C@H]1CC(=P)S[C@H]1CF | 2.92 ± 0.03 | -0.11 ± 0.03
C=C=C/N=C(/C)C(C)=O | C=C=C/N=C(/C)C(=C)O | 2.92 ± 0.03 | 0.40 ± 0.03
C[C@H]1C[C@@H](CC=O)O1 | C[C@H]1C[C@@H](/C=C/O)O1 | 2.99 ± 0.01 | 0.38 ± 0.01
C/C(C#N)=N/C(C)O | C=C(C#N)NC(C)O | 3.04 ± 0.02 | 0.16 ± 0.02
N#C/C(=C\Cl)C(S)ON | N#C/C(CCl)=C(/S)ON | 3.15 ± 0.03 | -0.18 ± 0.03
CCC(=O)C(C)(N)N | C/C=C(\O)C(C)(N)N | 3.24 ± 0.02 | 0.33 ± 0.02
CC(=O)C(N)O[SiH3] | C/C(O)=C(\N)O[SiH3] | 3.27 ± 0.02 | 0.39 ± 0.02
C[C@H]1CN[C@@H](N)CN1 | C[C@H]1CN[C@@H]([NH3+])[CH-]N1 | 3.40 ± 0.02 | 3.38 ± 0.02
CC1=CC(=S)C1CN | CC1=CC(S)=C1CN | 3.58 ± 0.02 | 1.75 ± 0.03
CCC1(C)CC(=O)S1 | CCC1(C)C=C(O)S1 | 3.72 ± 0.02 | 1.06 ± 0.02
CCCC(=N)CNC | CC/C=C(/N)CNC | 3.93 ± 0.03 | 0.16 ± 0.02